Reactions found by calculation (gas phase, electronic energies; products apart; closed-shell steps only)

CC[C@]1(C)[C@@H:2](C#[C:1]C)[C@H:3]1[OH:4]>>CCC(C)([CH:2]=C=[CH:1]C)[CH:3]=[O:4]
broken C2–C3, O4–H5; formed C1–H5
barrier 29.5 ± 0.4 kcal/mol; energy change -13.4 ± 0.4 kcal/mol

* * *

O=C/C(CCF)=[N:1]/[OH:2]>>[O-]/C=C(\CCF)[NH+:1]=[O:2]
broken O2–H3; formed N1–H3
barrier 56.4 ± 0.6 kcal/mol; energy change 8.0 ± 0.6 kcal/mol

O=C/C(=N/O)[CH2:1][CH2:2][F:3]>>O=C/C(=N/O)[CH:1]=[CH2:2].[FH:3]
broken C1–H4, C2–F3; formed F3–H4
barrier 61.3 ± 0.6 kcal/mol; energy change 12.1 ± 0.6 kcal/mol

O=[CH:3]/[C:1](CCF)=[N:2]/O>>O[NH:2][C:1]CCF.[O+]#[C-:3]
broken C1–C3, C3–H4; formed N2–H4
barrier 70.7 ± 0.7 kcal/mol; energy change 42.1 ± 0.6 kcal/mol

O=C/[C:1](=N/[OH:3])[CH2:2]CF>>FC[CH3:2].[O-]C=[C:1]=[N+]=[O:3]
broken C1–C2, O3–H4; formed C2–H4
barrier 80.6 ± 0.6 kcal/mol; energy change 38.1 ± 0.6 kcal/mol

O=C/C(=N/[OH:2])[CH2:1][CH2:3]F>>F[CH3:3].O=CC(N=[O:2])=[CH2:1]
broken C1–C3, O2–H4; formed C3–H4
barrier 83.9 ± 0.6 kcal/mol; energy change 45.2 ± 2.1 kcal/mol